Computed reactions and their energies (gas phase, no zero-point energy; reactants and products apart; closed-shell steps only; from a machine-learned potential)

**NC#C/C(=C/N)CO**
- C=C(C#CN)C=N.O: energy change +10.2 ± 0.6 kcal/mol  (loss of water)
- C=O.NC=C=C=CN: energy change +29.3 ± 0.6 kcal/mol  (loss of formaldehyde)
- [NH-]C=C=C(C=[NH2+])CO: energy change +27.1 ± 0.6 kcal/mol  ([1,2] hydrogen shift)
- N=C=C=C(CN)CO: energy change +9.3 ± 0.6 kcal/mol  ([1,5] hydrogen shift)
**C#C/N=C1\CCOC=NC1=S**
- C=C=NC1=CCOC=NC1=S: energy change -9.5 ± 0.8 kcal/mol  ([1,5] hydrogen shift)
- C=C=N[C@@]12C[C@@H]1OC=NC2=S: energy change -3.0 ± 0.8 kcal/mol
- C#C/N=C1\CCS\C1=N/C=O: energy change -16.8 ± 0.8 kcal/mol  ([1,5] shift of a group)
**C/N=C(\Cl)NN.CCc1nsoso1**
- C=N[C@@](Cl)(NN)N1SOSO[C@H]1CC: energy change +5.9 ± 1.0 kcal/mol  (addition)
- C/N=C(\Cl)N/[NH+]=C(/N=S)OS[O-].CC: energy change +19.3 ± 2.3 kcal/mol
**CSC(C)(O)C1=CC1**
- C=S.CC(O)=C1CC1: energy change +9.5 ± 0.6 kcal/mol
- CC(=O)C1=CC1.CS: energy change +11.4 ± 0.6 kcal/mol  (loss of methanethiol)
- CC(O)=C1C=C1.CS: energy change +31.8 ± 0.6 kcal/mol  (loss of methanethiol)
- C=C(SC)C1=CC1.O: energy change +11.1 ± 0.6 kcal/mol  (loss of water)
- C1=CC1.CSC(C)=O: energy change +6.5 ± 0.6 kcal/mol
- C.CSC(=O)C1=CC1: energy change +2.5 ± 0.6 kcal/mol  (loss of methane)
**CCPF.NC(N)=C=C=S**
- CC[PH]1(F)C(=S)C1=C(N)N: energy change -10.8 ± 0.7 kcal/mol  ([2+1] cycloaddition)
- CCP(F)SC=C=C(N)N: energy change -23.0 ± 0.7 kcal/mol  (addition)
**C/N=C/C(=O)Br.CC1=CCP1O**
- C=N[C@@H](C(=O)Br)[C@@H]1CP(O)[C@H]1C: energy change -23.4 ± 0.8 kcal/mol  (addition)
- CN1C=C(Br)O[C@@H]2CP(O)[C@@]21C: energy change -13.6 ± 0.8 kcal/mol  ([4+2] cycloaddition)
- CN=C=C(Br)O[C@@H]1CP(O)[C@H]1C: energy change +14.9 ± 0.8 kcal/mol  (addition)